Calculated reactions (gas phase, electronic energies; relative to the pair in contact; closed-shell steps only; from a machine-learned potential)

reactant: O=N[O-].O=[C:2]([NH:1]/C=C\O)[CH3:3]
product: O=N[O-].O=[C:2]=[N:1]/C=C\O.[CH4:3]
bonds: broken N1–H4, C2–C3; formed C3–H4
barrier: 78.0 ± 0.7 kcal/mol

---

reactant: C[Si](C)(C)/[CH:1]=C/O.O=[N+]=[O:2]
product: C[Si](C)(C)[CH:1](C=[OH+])[O:2]N=O
bonds: formed C1–O2
barrier: 10.8 ± 2.2 kcal/mol

---

reactant: COc1ccc(/C=C/O)[cH:1]c1.O=[N+:2]=O
product: COC1=C[CH:1]([N+:2](=O)[O-])/C(=C\C=[OH+])C=C1
bonds: formed C1–N2
barrier: 2.5 ± 2.4 kcal/mol

---

reactant: O/C=[CH:1]\Cl.O=[N+:2]=[O:3]
product: [O+]#[N:2].[OH+]=C[CH:1](Cl)[O-:3]
bonds: broken N2–O3; formed C1–O3
barrier: 16.8 ± 2.1 kcal/mol

reactant: O/C=[CH:1]\[Cl:2].O=[N+:4]=[O:3]
product: O=[N+:4]([Cl:2])[O:3]/[CH:1]=C\O
bonds: broken C1–Cl2; formed C1–O3, Cl2–N4
barrier: 57.2 ± 0.5 kcal/mol

---

reactant: CC(C)(C)/[CH:1]=[CH:2]/O.O=[N+:3]=[O:4]
product: CC(C)(C)[C@H:1]1[C@H:2](O)[O:4]1.[O+]#[N:3]
bonds: broken N3–O4; formed C1–O4, C2–O4
barrier: 12.4 ± 2.1 kcal/mol

---

reactant: Nc1ccc(/C=C/[OH:1])cc1.O=[N+:2]=O
product: O=[NH+:2][O-].[NH2+]=C1C=CC(=CC=[O:1])C=C1
bonds: broken O1–H3; formed H3–N2
barrier: 18.9 ± 2.2 kcal/mol

---

reactant: O/C=[CH:1]\O.O=[N+]=[O:2]
product: O=N[O:2][CH:1](O)C=[OH+]
bonds: formed C1–O2
barrier: 11.5 ± 2.1 kcal/mol

---

reactant: C=[OH+:3].O/C=C\[C:1](F)(F)[F:2]
product: C=[O:3].[FH:2].[OH+]=CC=[C:1](F)F
bonds: broken C1–F2, O3–H4; formed F2–H4
barrier: 4.1 ± 0.6 kcal/mol

reactant: O/C=C\[C:1](F)(F)[F:2].[OH+]=[CH2:3]
product: O[CH2:3][F:2].[OH+]=CC=[C:1](F)F
bonds: broken C1–F2; formed F2–C3
barrier: 11.0 ± 0.6 kcal/mol